Computed reactions and their energies (electronic energies, gas phase; reactants and products apart; closed-shell steps only; from a machine-learned potential, ±0.6 kcal/mol)

C/C(C#CC1=CC1BN)=C/N

| product | reaction energy (kcal/mol) |
|---|---|
| C/C(C=C=C1[C@@H]2B(N)[C@H]12)=C/N | -4 |
| C[C@]12C#C/C(=C/BN)[C@H]1[C@H]2N | 29 |

C=CPC.O=C(Cl)C1CN1

| product | reaction energy (kcal/mol) |
|---|---|
| C/P=C/C[C@](O)(Cl)[C@H]1CN1 | -11 |
| C=CP(C)C(=O)C1CN1.Cl | -4 |
| CPC(C)O/C(Cl)=C1/CN1 | 15 |
| CP[C@H](C)N1C[C@@H]1C(=O)Cl | -19 |
| C=CP(C)O[C@H](Cl)[C@H]1CN1 | -18 |
| C[C@H]1C[C@](Cl)([C@H]2CN2)OP1 | -34 |

C/N=C(\N)CCCO

| product | reaction energy (kcal/mol) |
|---|---|
| CNC1(N)CCCO1 | 1 |
| CN/C(N)=C/CCO | 12 |
| C=C(N)NC.C=CO | 31 |
| C=CC/C(N)=N/C.O | 14 |
| C/N=C(\N)CC(C)O | -5 |
| CCCO.CN=C=N | 26 |

N#C[C@H]1N[C@@H]1C(=O)O

| product | reaction energy (kcal/mol) |
|---|---|
| N#CC(=N)C=C(O)O | -8 |
| N#CC1CN1.O=C=O | -4 |
| N#CC1NC1=C(O)O | 41 |
| N#CC1NC1=C=O.O | 59 |
| N=C=C1NC1C(=O)O | 39 |